Computed reactions, easiest found (electronic energies, gas phase; products apart; from a machine-learned potential)

From CN1C=CC(C)(S)OC1

| product | reaction energy (kJ/mol) | barrier (kJ/mol) | kind |
|---|---|---|---|
| C[N+]1=CCC(C)([S-])OC1 | 89 ± 3 | 150 ± 3 | [1,3] hydrogen shift |
| C/N=C/C=C(\C)S.C=O | 108 ± 3 | 170 ± 3 | retro-[4+2] cycloaddition |
| CC(=S)/C=C\N(C)CO | 32 ± 3 | 176 ± 3 |  |

* * *

From C=C(S)[SiH2]C(C)F

| product | reaction energy (kJ/mol) | barrier (kJ/mol) | kind |
|---|---|---|---|
| C=C(S)C(C)[SiH2]F | -198 ± 2 | 173 ± 2 |  |
| C=C(S)[SiH](F)CC | -238 ± 2 | 182 ± 2 |  |
| C=C[SiH2]C(=C)S.F | 40 ± 2 | 225 ± 2 | loss of hydrogen fluoride |
| CC(=S)[SiH2]C(C)F | -2 ± 2 | 244 ± 2 | [1,3] hydrogen shift |
| C=C1S[Si@H]1[C@H](C)F.[H][H] | 89 ± 2 | 251 ± 2 | loss of hydrogen |
| C=C(S)/[SiH]=C/C.F | 119 ± 2 | 302 ± 2 | loss of hydrogen fluoride |

* * *

From OC1(O)CC12CCCS2

| product | reaction energy (kJ/mol) | barrier (kJ/mol) | kind |
|---|---|---|---|
| C=C(CCCS)C(=O)O | -75 ± 3 | 182 ± 3 |  |
| O.O=C1CC12CCCS2 | 92 ± 3 | 205 ± 3 | loss of water |
| CC1(C(=O)O)CCCS1 | -156 ± 3 | 217 ± 3 |  |
| C=CCC1(S)CC1(O)O | 81 ± 3 | 328 ± 9 |  |
| O.OC1=CC12CCCS2 | 165 ± 3 | 343 ± 3 | loss of water |

* * *

From CC(=O)C(O)[N+](=O)[O-]

| product | reaction energy (kJ/mol) | barrier (kJ/mol) | kind |
|---|---|---|---|
| CC(=O)C=O.O=NO | 54 ± 2 | 109 ± 2 |  |
| CC(O)(C=O)ON=O | 6 ± 2 | 150 ± 2 |  |
| C=C(O)C=O.O=NO | 63 ± 2 | 207 ± 2 |  |
| CC(=O)C(O)ON=O | -11 ± 2 | 230 ± 2 | [1,2] shift of a group |
| CC(=O)/C(O)=[N+](/[O-])O | 18 ± 2 | 250 ± 2 | [1,3] hydrogen shift |
| C=C(O)C(O)[N+](=O)[O-] | 48 ± 2 | 289 ± 9 |  |